Calculated reactions, lowest barriers found (gas phase, no zero-point energy; products apart; closed-shell steps only; machine-learned potential)

reaction, barrier, reaction energy (kcal/mol)
N=C1CC(O)C1=N -> C=C(N)C(=N)C=O | 47.5 ± 0.5 | -14.7 ± 0.5
N=C1CC(O)C1=N -> N=C=C(N)CC=O | 50.3 ± 0.5 | 2.4 ± 0.5
N=C1CC(O)C1=N -> C=CO.N=C=C=N | 65.1 ± 0.5 | 48.6 ± 0.5
N=C1CC(O)C1=N -> N=C1C[C@@H]2O[C@]12N | 74.6 ± 0.5 | 15.8 ± 0.5
N=C1CC(O)C1=N -> N#CC(=N)C[CH-][OH2+] | 74.8 ± 0.6 | 57.7 ± 0.5
N=C1CC(O)C1=N -> CC(=N)C(=N)C=O | 83.3 ± 0.5 | -16.9 ± 0.5
N=C1CC(O)C1=N -> CC(O)C(=N)C#N | 84.3 ± 0.6 | -21.9 ± 0.5
C#CN(N)C1COC1=N -> NN1[C]CN=C2OCC21 | 54.5 ± 0.7 | 3.4 ± 0.7
C#CN(N)C1COC1=N -> N=C1OCC1N1[C-]=C[NH2+]1 | 54.8 ± 0.6 | 45.5 ± 0.7
C#CN(N)C1COC1=N -> C=[C-]/[N+](N)=C\COC#N | 62.4 ± 0.7 | 23.8 ± 0.6
C#CN(N)C1COC1=N -> C=[C-][N+](=N)C1COC1=N | 64.5 ± 0.7 | 15.4 ± 0.6
C#CN(N)C1COC1=N -> C#CN(N)C(C#N)CO | 66.6 ± 0.6 | -11.7 ± 0.6
C#CN(N)C1COC1=N -> N=C=CCOC=C=NN | 68.6 ± 0.8 | 3.4 ± 0.6
C#CN(N)C1COC1=N -> C#CN(N)CCOC#N | 88.3 ± 0.7 | 2.8 ± 0.6
C/C(=C/C(C)C)CO -> C=C(C)C=C(C)C.O | 72.0 ± 0.3 | 6.4 ± 0.3
C/C(=C/C(C)C)CO -> C.C/C=C\C(C)=C\O | 83.7 ± 0.3 | 14.4 ± 0.3
C/C(=C/C(C)C)CO -> C/C=C/C(C)C.C=O | 86.0 ± 0.3 | 18.0 ± 0.3